Isomers by computed energy, kcal/mol (gas phase, electronic energies; best shapes found; from a machine-learned potential, ±0.6 kcal/mol)

isomer,energy
C[C@@]12C[C@H](F)[C@@](Cl)(O1)SS2,0
C[C@]12C[C@](F)(SS1)[C@H](Cl)O2,1
C=C1C[C@@](F)([C@@H](O)Cl)SS1,3
CC1=C[C@](F)(SS)[C@H](Cl)O1,6
C[C-]1CC2(F)S[S+]1OC2Cl,45

isomer,energy
CC/C(C#N)=P/N,0
N#CC1(PN)CC1,15
N=C1NPC12CC2,30
CCC(C#N)=[PH]=N,32
NPN=C=C1CC1,46

isomer,energy
C#CO/C=C/C(=O)Cl,0
C#COC1C=C(Cl)O1,35
C=[C-][O+]=C=CC(=O)Cl,55

isomer,energy
C[C@H](S)/N=C/C[C@](C)(S)C#N,0
C[C@H](S)N/C=C\[C@](C)(S)C#N,3
C[C@H](S)N/C=C\[C@]1(C)SC1=N,17

isomer,energy
CN1C=CCCN=C1,0
[C-]#[N+]CC/C=C\NC,18
CN1[C@H]2C=CCN[C@H]21,19
C=NC/C=C\C=N\C,21

isomer,energy
CCC1(F)CNCCN1,0
C=CNC(F)(CC)CN,15
CC/C(F)=N/CCNC,17
CC/C(F)=N\CCNC,19
C/C=C(\F)CNCCN,25
C=NCC[NH2+][C-](F)CC,82

isomer,energy
CC[C@](C)(Br)[C@](C)(N)Cl,0
CC[C@](C)(Cl)[C@@](C)(N)Br,1
CC(C)(N)C(C)(Cl)CBr,5
CC(C)(N)C(C)(Br)CCl,5
CCC(Cl)(Br)C(C)(C)N,6

isomer,energy
O=C1C=C(CS)OC1,0
C[C@]12OCC(=O)[C@H]1S2,5
C=C1OCC(O)=C1S,10
C=C1OCC(=O)C1S,11
C=C1OC[C@]2(O)S[C@H]12,17
C=C(OC)C1SC1=O,32
C=C1[OH+]CC([O-])=C1S,62

isomer,energy
CC1=CO[C@H](C)[Si@H]1C,0
C=C[Si@@H](C)[C@@H](C)C=O,1
C=C[SiH](C)/C(C)=C\O,8
C[C@@H]1[Si@@H](C)[C@@]1(C)C=O,12
CC/[Si](C)=C(/C)C=O,12
CC#C[Si@H](C)[C@@H](C)O,16

isomer,energy
CC[C@H]1[C@@H](N)SCC12CC2,0
C=C/C(CS)=C(/CC)CN,14
CC/C(=C/N)C1(CS)CC1,14